[1,5] shift of a group: 10 computed examples (gas phase, electronic energies; closed-shell steps only; from a machine-learned potential)

barrier in kcal/mol
S=C=C(Cl)/N=C1/NO1>>N=C1N=C(Cl)C(=S)O1  11.8 ± 2.1
CC(C)On1cccc1F>>CC(C)OC1C=CC(F)=N1  42.6 ± 2.1
C=C(C)c1c(C)[nH][nH]c1=S>>C=C(C)/C(C(C)=N)=C1/NS1  48.2 ± 0.7
C=C[C@@]1(S)N=CN=C[C@]1(C)O>>C=C[C@@H]1N=CN=C(S)[C@@]1(C)O  51.0 ± 0.8
CC1=CC=COC1(C)O>>CC1=C(C)OC(O)C=C1  58.3 ± 0.4
C=CC(C)=C=C(C=C)CC>>C=CC/C=C(\C#CC)CC  63.0 ± 2.0
CC1=NOC(=O)C1=O>>C/C(N=O)=C1\OC1=O  66.5 ± 0.6
CC1=CC=COC1(C)O>>CC1=C(O)OC(C)C=C1  66.9 ± 0.4
CCO/C(C=O)=C(\C)CC>>C=C(C)/C(=C\OC)OCC  78.2 ± 0.5
C=C1C=NCC1F>>C=N/C=C1/CC1F  78.2 ± 0.6